Computed barriers and reaction energies (gas phase, no zero-point energy; products apart; closed-shell steps only; from a machine-learned potential)

C#C[C@@H](C(=O)[C@@H:3](O)N=[O:4])[CH:1]=[CH2:2] → C#CC1C(=O)[C:3](O)=N[O:4][CH2:2][CH2:1]1 (rearrangement): broken C3–H5; formed C1–H5, C2–O4; activation energy 176 ± 3 kJ/mol, reaction energy -107 ± 3 kJ/mol

C#C[C@H](C=C)C(=O)[C@@H:1]([OH:2])[N:3]=O → C#CC(C=C)C(=O)[CH:1]=[O:2].O=[NH:3] (fragmentation): broken C1–N3, O2–H4; formed N3–H4; activation energy 177 ± 3 kJ/mol, reaction energy 99 ± 3 kJ/mol

O=N[C@H](O)C(=O)[C@@H:3](C=[CH2:4])[C:2]#[CH:1] → O=NC(O)C(=O)[C:3]1=C[CH2:4][CH:1]=[CH:2]1 (rearrangement): broken C3–H5; formed C1–C4, C2–H5; activation energy 236 ± 3 kJ/mol, reaction energy -177 ± 3 kJ/mol

C=C[C@H](C(=O)[C@H](N=O)[OH:3])[C:2]#[CH:1] → C=C[C@@H]1C(=O)[C@H](N=O)[O:3][C:2]1=[CH2:1] (rearrangement): broken O3–H4; formed C1–H4, C2–O3; activation energy 247 ± 3 kJ/mol, reaction energy -103 ± 3 kJ/mol

C=C[C@@H:2](C#[CH:1])[C:3]([C@@H](O)N=O)=[O:4] → C=C[C:2]1=C=[CH:1][O:4][C@H:3]1[C@@H](O)N=O (rearrangement): broken C2–H5; formed C1–O4, C3–H5; activation energy 267 ± 3 kJ/mol, reaction energy 129 ± 3 kJ/mol

C#C[C@@H](C(=O)[C@H](N=O)[OH:3])[CH:1]=[CH2:2] → C#C[C@H]1C(=O)[C@H](N=O)[O:3][CH2:2][CH2:1]1 (rearrangement): broken O3–H4; formed C1–H4, C2–O3; activation energy 309 ± 3 kJ/mol, reaction energy -34 ± 3 kJ/mol

C/C(=C/[CH2:2][NH2:3])[PH:1]C → C/C(C=[CH2:2])=[P:1]\C.[NH3:3] (loss of ammonia): broken P1–H4, C2–N3; formed N3–H4; activation energy 159 ± 2 kJ/mol, reaction energy 38 ± 2 kJ/mol

C[PH:1]/[C:2](C)=[CH:3]\CN → C[P:1]1[C@H:2](C)[C@H:3]1CN (rearrangement): broken P1–H4; formed P1–C3, C2–H4; activation energy 215 ± 9 kJ/mol, reaction energy -12 ± 2 kJ/mol

CP/[C:1](C)=C\[CH2:2][NH2:3] → CP[C:1](C)(C=[CH2:2])[NH2:3] ([1,3] shift of a group): broken C2–N3; formed C1–N3; activation energy 295 ± 9 kJ/mol, reaction energy -1 ± 2 kJ/mol

C/C(=C/[CH2:3]N)[PH:2][CH3:1] → CC(/C=[CH:3]/N)=[PH:2].[CH4:1] (loss of methane): broken C1–P2, C3–H4; formed C1–H4; activation energy 296 ± 2 kJ/mol, reaction energy 57 ± 2 kJ/mol

C/C([PH:1]C)=[CH:2]/CN → C/C(=[P:1]/C)[CH2:2]CN ([1,3] hydrogen shift): broken P1–H3; formed C2–H3; activation energy 306 ± 2 kJ/mol, reaction energy -3 ± 2 kJ/mol

CP/[C:1](C)=[CH:2]\C[NH2:3] → CP[C@H:1](C)[C@@H:2]1C[NH:3]1 (rearrangement): broken N3–H4; formed C1–H4, C2–N3; activation energy 335 ± 2 kJ/mol, reaction energy 45 ± 2 kJ/mol

C[S:3][C@@H:2]1CC[C@H](OC(F)(F)F)C[CH2:1]1 → C[SH:3].FC(F)(F)OC1CC[CH:2]=[CH:1]C1 (loss of methanethiol): broken C1–H4, C2–S3; formed S3–H4; activation energy 324 ± 4 kJ/mol, reaction energy 98 ± 4 kJ/mol

C/C([S:3][C:2](C)(C[SiH3])N=[CH2:1])=[CH:4]/N → CC(=[S:3])[CH:4](N)[CH2:1]/N=[C:2](\C)C[SiH3] ([3,3] sigmatropic shift): broken C2–S3; formed C1–C4; activation energy 89 ± 3 kJ/mol, reaction energy -13 ± 3 kJ/mol

CC(C[SiH3])(S/[C:3](C)=C\[NH2:4])[N:2]=[CH2:1] → C[C@@]1(C[SiH3])S[C@@:3](C)(C=[NH:4])[CH2:1][NH:2]1 (rearrangement): broken N4–H5; formed C1–C3, N2–H5; activation energy 116 ± 3 kJ/mol, reaction energy -71 ± 3 kJ/mol

C=N[C:1](C)([CH2:2][SiH3])[S:3]/C(C)=[CH:4]\N → C=N/[C:1](C)=[CH:2]\[SiH3].CC(=[S:3])[CH2:4]N (fragmentation): broken C1–S3, C2–H5; formed C4–H5; activation energy 191 ± 3 kJ/mol, reaction energy 107 ± 3 kJ/mol

C=N[C:1](C)(C[SiH3])[S:2]/C(C)=C\[NH2:3] → C=N[CH:1](C)C[SiH3].CC(C=[NH:3])=[S:2] (fragmentation): broken C1–S2, N3–H4; formed C1–H4; activation energy 247 ± 9 kJ/mol, reaction energy 89 ± 3 kJ/mol

C=NC(C)(C[SiH3])S/[C:1](C)=C\[NH2:2] → C=N[C@](C)(C[SiH3])S[C@H:1](C)C=[NH:2] (rearrangement): broken N2–H3; formed C1–H3; activation energy 346 ± 4 kJ/mol, reaction energy 25 ± 3 kJ/mol

C=N[C:1](S/C(C)=C\N)([CH3:2])[CH2:3][SiH3] → C=N/[C:1](S/C(C)=C\N)=[CH:3]\[SiH3].[CH4:2] (loss of methane): broken C1–C2, C3–H4; formed C2–H4; activation energy 453 ± 4 kJ/mol, reaction energy 71 ± 3 kJ/mol

C[C:2]([CH:1]1CCCCC1)=[CH2:3] → C[CH:2]1[C:1]2(CCCCC2)[CH2:3]1 (rearrangement): broken C1–H4; formed C1–C3, C2–H4; activation energy 325 ± 9 kJ/mol, reaction energy 25 ± 2 kJ/mol

C[C:2](C1CC[CH2:1]CC1)=[CH2:3] → C[C:2]1([CH3:3])[C@H]2CC[C@@H:1]1CC2 (rearrangement): broken C1–H4; formed C1–C2, C3–H4; activation energy 401 ± 2 kJ/mol, reaction energy -28 ± 2 kJ/mol

C[C:2](C1CCC[CH2:1]C1)=[CH2:3] → C[C:2]1([CH3:3])[C@@H]2CCC[C@H:1]1C2 (rearrangement): broken C1–H4; formed C1–C2, C3–H4; activation energy 453 ± 2 kJ/mol, reaction energy 40 ± 2 kJ/mol

C[C:2]([CH:1]1CCCCC1)=[CH2:3] → C1CC[CH2:1]CC1.C[C:2]#[CH:3] (fragmentation): broken C1–C2, C3–H4; formed C1–H4; activation energy 476 ± 2 kJ/mol, reaction energy 153 ± 2 kJ/mol

O=S([C@H]1CC[C@@H](c2ccco2)CC1)([CH3:1])=[O:2] → O=S(C1CCC(c2ccco2)CC1)(=[CH2:1])[OH:2] ([1,3] hydrogen shift): broken C1–H3; formed O2–H3; activation energy 280 ± 4 kJ/mol, reaction energy 188 ± 4 kJ/mol

CS(=O)(=O)[C@H]1CC[C@@H](c2c[cH:1][cH:2][o:3]2)CC1 → CS(=O)(=O)[C@H]1CC[C@@H](C(C=[C:1]=[CH2:2])=[O:3])CC1 (rearrangement): broken C1–H4, C2–O3; formed C2–H4; activation energy 402 ± 4 kJ/mol, reaction energy 110 ± 4 kJ/mol

CC[C@@]1(C)OCO[C@@]12[CH2:1][C@@H:2]2[CH3:3] → CC[C@@]1(C)OCO[C@]1([CH3:1])[CH:2]=[CH2:3] (rearrangement): broken C1–C2, C3–H4; formed C1–H4; activation energy 317 ± 2 kJ/mol, reaction energy -27 ± 2 kJ/mol

CC[C@@:1]1(C)OCO[C@:2]12[C@@H](C)[CH2:3]2 → CC[C@@H:1](C)OCO[C:2]1=[CH:3][C@@H]1C (rearrangement): broken C1–C2, C3–H4; formed C1–H4; activation energy 517 ± 2 kJ/mol, reaction energy 189 ± 2 kJ/mol

CS[C@:1]1(C)[O:2][CH2:3][C@@:4]1(N)C#N → CS/[C:1](C)=[C:4](\N)C#N.[O:2]=[CH2:3] (retro-[2+2] cycloaddition): broken C1–O2, C3–C4; activation energy 223 ± 3 kJ/mol, reaction energy 28 ± 3 kJ/mol

CS[C@:1]1([CH3:2])OC[C@@:3]1(N)C#[N:4] → CS[C:1](OC[C:3](N)=C=[NH:4])=[CH2:2] (rearrangement): broken C1–C3, C2–H5; formed N4–H5; activation energy 234 ± 3 kJ/mol, reaction energy 122 ± 3 kJ/mol